Easiest calculated reactions found for C#C, by partner (gas phase, no zero-point energy; relative to separate molecules; ±0.5 kcal/mol)

formonitrile oxide: c1cnoc1, barrier 13 kcal/mol, ΔE -81 kcal/mol
diazomethane: C1=CN=NC1, barrier 15 kcal/mol, ΔE -55 kcal/mol
hydroxyborane: C=CBO, barrier 18 kcal/mol, ΔE -51 kcal/mol
methyl azide: Cn1ccnn1, barrier 19 kcal/mol, ΔE -71 kcal/mol
hydrazoic acid: c1c[nH]nn1, barrier 20 kcal/mol, ΔE -66 kcal/mol
1,3-butadiene: C1=CCC=CC1, barrier 24 kcal/mol, ΔE -60 kcal/mol
isoprene: CC1=CCC=CC1, barrier 25 kcal/mol, ΔE -60 kcal/mol
hydrogen bromide: C=CBr, barrier 42 kcal/mol, ΔE -33 kcal/mol
N,N-dimethylvinylamine: CN(C)C1C=CC1, barrier 45 kcal/mol, ΔE -27 kcal/mol
hydrogen sulfide: C=CS, barrier 53 kcal/mol, ΔE -35 kcal/mol